Calculated reaction energies (electronic energies, gas phase; closed-shell steps only; ±0.6 kcal/mol)

CCC#CO[CH2:1]N(C)[NH2:2]>>CCC#CO[CH-:1]N(C)[NH3+:2]
broken C1–H3; formed N2–H3
ΔE 69.2 kcal/mol